Calculated reactions (electronic energies, gas phase; products apart)

reactant: O[C:2](C(Cl)[C:3]#C[CH3:4])=[CH2:1]
product: O[C@:2]1([CH3:1])[C@H](Cl)[C:3]1=C=[CH2:4]
bonds: broken C4–H5; formed C1–H5, C2–C3
barrier: 51.4 ± 0.6 kcal/mol
reaction energy: 19.6 ± 0.6 kcal/mol

reactant: C=[C:1]([OH:2])[CH:3](Cl)C#[C:4]C
product: C=[C:1]=[O:2].C[CH:4]=C=[CH:3]Cl
bonds: broken C1–C3, O2–H5; formed C4–H5
barrier: 51.7 ± 0.6 kcal/mol
reaction energy: 17.8 ± 0.6 kcal/mol

reactant: CC#CC(Cl)C(=[CH2:1])[OH:2]
product: CC#CC(Cl)C([CH3:1])=[O:2]
bonds: broken O2–H3; formed C1–H3
barrier: 61.6 ± 0.6 kcal/mol
reaction energy: -10.9 ± 0.6 kcal/mol

reactant: C[C:4]#[C:3][CH:2](Cl)C(O)=[CH2:1]
product: C[C:4]1=[CH:3][C:2](Cl)=C(O)[CH2:1]1
bonds: broken C2–H5; formed C1–C4, C3–H5
barrier: 71.6 ± 0.6 kcal/mol
reaction energy: -35.0 ± 0.6 kcal/mol

reactant: C=C(C(Cl)[C:2]#[C:3]C)[OH:1]
product: C=C1C(Cl)/[C:2](=[CH:3]\C)[O:1]1
bonds: broken O1–H4; formed O1–C2, C3–H4
barrier: 72.4 ± 0.6 kcal/mol
reaction energy: -3.4 ± 0.6 kcal/mol

---

reactant: C[C:1](C)([Cl:2])[CH2:3]C1CC[SiH2]CC1
product: C[C:1](C)=[CH:3]C1CC[SiH2]CC1.[ClH:2]
bonds: broken C1–Cl2, C3–H4; formed Cl2–H4
barrier: 53.4 ± 0.8 kcal/mol
reaction energy: 18.8 ± 0.8 kcal/mol

reactant: C[C:1](CC1CC[SiH2]CC1)([CH3:2])[Cl:3]
product: C[CH:1](CC1CC[SiH2]CC1)[CH2:2][Cl:3]
bonds: broken C1–Cl3, C2–H4; formed C1–H4, C2–Cl3
barrier: 71.9 ± 0.8 kcal/mol
reaction energy: 2.8 ± 0.8 kcal/mol

reactant: CC(C)(Cl)CC1CC[SiH2:1][CH2:2][CH2:3]1
product: CC(C)(Cl)C[C@H]1CC[Si@H:1]([CH3:2])[CH2:3]1
bonds: broken Si1–H4, C2–C3; formed Si1–C3, C2–H4
barrier: 117.5 ± 2.2 kcal/mol
reaction energy: -7.1 ± 0.8 kcal/mol